Computed reactions and barriers (gas phase, electronic energies; relative to separate molecules; machine-learned potential, ±3 kJ/mol)

CC(=[O:3])[OH:4].C[C:1](NC1CO1)=[O:2]>>CC([O:3][C@@:1](C)(N[C@H]1CO1)[OH:2])=[O:4]
broken O4–H5; formed C1–O3, O2–H5
Ea = 54 kJ/mol   ΔE 11 kJ/mol

C1OC1NC([CH3:1])=[O:2].C[C:3](O)=[O:4]>>C[C:3](O)([O:2]C(NC1CO1)=[CH2:1])[OH:4]
broken C1–H5; formed O2–C3, H5–O4
Ea = 173 kJ/mol   ΔE 108 kJ/mol

CC(=O)NC1O[CH2:1]1.C[C:2](O)=[O:3]>>CC(=O)N[C@H]1O[C@@H:1]1[C:2](C)(O)[OH:3]
broken C1–H4; formed C1–C2, H4–O3
Ea = 329 kJ/mol   ΔE -8 kJ/mol